CC(=C=O)CO with 6 partners: lowest calculated barriers found (gas phase, electronic energies; relative to separate molecules; machine-learned potential, ±0.4 kcal/mol)

vinyl alcohol: C/C(CO)=C(\O)CC=O, barrier 12.0 kcal/mol, ΔE -26.7 kcal/mol
isoprene: CC1=CCC(=O)C(C)(CO)C1, barrier 29.3 kcal/mol, ΔE -51.7 kcal/mol
1,3-butadiene: CC1(CO)CC=CCC1=O, barrier 32.3 kcal/mol, ΔE -51.4 kcal/mol
phosphine: C/C(CO)=C(\O)P, barrier 35.1 kcal/mol, ΔE -17.5 kcal/mol
methyl hydroperoxide: COOC(=O)C(C)CO, barrier 35.9 kcal/mol, ΔE -38.7 kcal/mol
phenol: C[C@@]1(CO)C(=O)[C@]2(O)C=C[C@H]1C=C2, barrier 38.9 kcal/mol, ΔE -7.1 kcal/mol